Calculated reaction path (gas phase, no zero-point energy; machine-learned potential, ±1.4 kcal/mol)

CB1COC(=S)C1(C)F → CB(F)C1(C)COC1=S

17
reactant, positions in Å
C -1.31 0.10 -1.63
B -0.06 0.28 -0.74
C 1.36 0.82 -1.10
O 2.20 0.62 0.08
C 1.53 0.11 1.12
S 2.27 -0.29 2.51
C 0.04 -0.02 0.82
C -0.65 -1.18 1.46
F -0.54 1.19 1.32
H -1.28 0.63 -2.58
H -1.40 -0.97 -1.84
H -2.22 0.38 -1.09
H 1.84 0.29 -1.93
H 1.38 1.88 -1.34
H -0.23 -2.12 1.08
H -0.50 -1.16 2.54
H -1.71 -1.16 1.23

17
transition state, 11.5 kcal/mol above the reactant
C -1.23 -0.04 -1.55
B -0.21 0.60 -0.51
C 1.30 0.91 -1.02
O 2.19 0.66 0.16
C 1.58 0.01 1.12
S 2.27 -0.35 2.57
C 0.19 -0.29 0.79
C -0.65 -1.17 1.58
F -0.73 1.73 0.20
H -1.40 0.64 -2.39
H -0.88 -0.99 -1.97
H -2.21 -0.22 -1.09
H 1.69 0.25 -1.80
H 1.50 1.94 -1.29
H -0.77 -2.06 0.94
H -0.24 -1.46 2.54
H -1.65 -0.75 1.64

17
product, -39.2 kcal/mol relative to the reactant
C -2.08 0.74 0.02
B -0.61 0.89 -0.46
C 1.92 0.11 -0.68
O 2.37 0.58 0.64
C 1.18 0.28 1.20
S 0.73 0.38 2.75
C 0.52 -0.16 -0.10
C 0.04 -1.61 -0.08
F -0.25 1.94 -1.19
H -2.66 1.65 -0.12
H -2.57 -0.06 -0.55
H -2.12 0.44 1.06
H 2.48 -0.77 -0.97
H 2.01 0.91 -1.41
H -0.32 -1.92 -1.06
H 0.85 -2.28 0.22
H -0.77 -1.72 0.63

Bond lengths, start to saddle to product (Å; atoms in order): B2–C3 1.56, 1.62, 2.65; C7–F9 1.43, 2.30, 2.49; B2–F9 2.30, 1.44, 1.33; C3–C7 2.48, 2.44, 1.54